Isomers by computed energy, kJ/mol (gas phase, no zero-point energy; best shapes found; machine-learned potential, ±3 kJ/mol)

isomer,energy
C=N[C@@]1(C)C[C@H](C)C(=C)[C@H]1C,0
C=NC(=C)CC(C)/C(C)=C\C,65
C=N/C(C)=C\C(C)C(=C)CC,66
C=NC(=C)CC(C)C(=C)CC,70
[CH]N[C@@]1(C)C[C@H](C)C(=C)[C@H]1C,149

---

isomer,energy
COC(=N)CCC=S,0
C=CS/C(=N\C)OC,45
C=C(NCC=S)OC,77
C=CSC1(OC)CN1,137